Ring closure (ring of 5), calculated barrier and reaction energy (gas phase, electronic energies; closed-shell steps only; from a machine-learned potential)

(barrier, reaction energy; kcal/mol)
N=CCSC(=S)C=O | O=CC1([S-])[NH+]=CCS1 | 21.8 ± 0.6 | +11.8 ± 0.6
C=C(C)N(C)C=C=N | CC1=[N+](C)[CH-]C(=N)C1 | 18.1 ± 0.6 | -9.4 ± 0.6
NC[C@]12C[C@H]1C2=C=S | [S-]C1=C2[C@@H]3C[C@]23C[NH2+]1 | 28.7 ± 0.6 | +28.1 ± 0.6
CSC(OC=N)C(C)=S | CS[C@H]1OC=[NH+][C@@]1(C)[S-] | 15.8 ± 0.6 | +11.0 ± 0.6
C#C/N=C([O-])/C(N)=[N+](\C)N | CN(N)/C(N)=C1/N=C=CO1 | 36.7 ± 0.7 | +27.9 ± 0.7
N=C1N=CC=C=C(F)S1 | FC1=C2C=CN=C(N2)S1 | 56.2 ± 0.6 | +26.2 ± 0.7
C#CSCC#C/N=C\N | N/C=N\[C]C1=C[C]SC1 | 30.3 ± 0.6 | +26.4 ± 2.1